Reactions found by calculation (electronic energies, gas phase; reactants and products apart; machine-learned potential)

CC1=NC1(C)[CH3:3].CC[B:1]1O[CH2:2]1>>CC[B:1](O[CH3:2])[CH2:3]C1(C)N=C1C
broken B1-C2, C3-H4; formed B1-C3, C2-H4
Ea = 38.3 ± 0.8 kcal/mol; energy change -36.1 ± 0.8 kcal/mol

CC1(C)N=C1[CH3:4].CC[B:1]1[CH2:2][O:3]1>>CC1(C)N=C1[CH2:4][CH3:2].CC[B:1]=[O:3]
broken B1-C2, C2-O3, C4-H5; formed C2-C4, C2-H5
Ea = 57.1 ± 2.1 kcal/mol; energy change -41.0 ± 0.8 kcal/mol